Calculated reactions (electronic energies, gas phase; reactants and products apart; closed-shell steps only)

C[C:1]1=[C:2]([CH3:3])[S:4]1 → C[C:1](=[C:2]=[S:4])[CH3:3] (rearrangement): broken C1–S4, C2–C3; formed C1–C3; barrier 37 ± 1 kcal/mol; ΔE = -21 ± 1 kcal/mol

CC1=[C:2]([CH3:1])[S:3]1 → CC([CH:2]=[CH2:1])=[S:3] (rearrangement): broken C1–H4, C2–S3; formed C2–H4; barrier 43 ± 1 kcal/mol; ΔE = -26 ± 1 kcal/mol

CC1=[C:2]([CH3:1])[S:3]1 → CC(=[C:2]=[CH2:1])[SH:3] (rearrangement): broken C1–H4, C2–S3; formed S3–H4; barrier 46 ± 1 kcal/mol; ΔE = -8 ± 1 kcal/mol

S1C([CH3:1])=C1[CH3:2] → S1C(=[CH2:1])C1=[CH2:2].[H:3][H:4] (loss of hydrogen): broken C1–H3, C2–H4; formed H3–H4; barrier 70 ± 1 kcal/mol; ΔE = 28 ± 1 kcal/mol


C1N=NC1[C:2]#[N:1].CC(F)([SiH3])[NH2:3] → C[C@](F)([SiH3])[NH:3][C:2]([C@H]1CN=N1)=[NH:1] (addition): broken N3–H4; formed N1–H4, C2–N3; barrier 57 ± 1 kcal/mol; ΔE = -15 ± 1 kcal/mol


CCC1C[CH2:1][N:2]=C=[C:3]1C → CC[C@@H]1C[CH2:1][C@:3]1(C)C#[N:2] ([1,3] shift of a group): broken C1–N2; formed C1–C3; barrier 31 ± 2 kcal/mol; ΔE = -39 ± 1 kcal/mol

CCC1C[CH2:1][N:2]=[C:3]=[C:4]1C → CC[C@@H]1C[CH2:1][C:3]2=[N:2][C@@:4]12C (rearrangement): broken C1–N2; formed C1–C3, N2–C4; barrier 36 ± 2 kcal/mol; ΔE = 2 ± 1 kcal/mol

CC1=[C:4]=NCC[CH:3]1[CH2:2][CH3:1] → CC1=[CH:3]CCN=[CH:4]1.[CH2:1]=[CH2:2] (loss of ethylene): broken C1–H5, C2–C3; formed C4–H5; barrier 53 ± 1 kcal/mol; ΔE = -11 ± 1 kcal/mol

CCC1CCN=[C:1]=[C:2]1[CH3:3] → CCC(CC[N+]#[C-:1])[CH:2]=[CH2:3] (rearrangement): broken C1–C2, C3–H4; formed C2–H4; barrier 68 ± 2 kcal/mol; ΔE = -15 ± 1 kcal/mol


C1CP([C:4]#[CH:3])C1.NC(=O)C(=[CH2:1])[SH:2] → NC(=O)C([CH2:1][C:4](P1CCC1)=[CH2:3])=[S:2] (addition): broken S2–H5; formed C1–C4, H5–C3; barrier 20 ± 1 kcal/mol; ΔE = -36 ± 1 kcal/mol

C1CP([C:4]#[CH:3])C1.NC(=O)C(=[CH2:1])[SH:2] → NC(=O)C([CH2:1]/[CH:3]=[CH:4]/P1CCC1)=[S:2] (addition): broken S2–H5; formed C1–C3, H5–C4; barrier 20 ± 1 kcal/mol; ΔE = -37 ± 1 kcal/mol

C#C[P:3]1CC[CH2:4]1.NC(=O)C(=[CH2:1])[SH:2] → C#C[PH:3]CC[CH2:4][CH2:1]C(C(N)=O)=[S:2] (two become one): broken S2–H5, P3–C4; formed C1–C4, H5–P3; barrier 51 ± 2 kcal/mol; ΔE = -22 ± 1 kcal/mol


CN1NCC[S:1][C:2]1(C)[NH2:3] → CN(NCC[SH:1])[C:2](C)=[NH:3] (rearrangement): broken S1–C2, N3–H4; formed S1–H4; barrier 27 ± 1 kcal/mol; ΔE = 6 ± 1 kcal/mol

CC1(N)SC[CH2:2]N[N:1]1C → CC1(N)SC[CH-:2]N[NH+:1]1C (hydrogen shift): broken C2–H3; formed N1–H3; barrier 69 ± 1 kcal/mol; ΔE = 68 ± 1 kcal/mol

CN1C(C)(N)S[CH2:2]C[NH:1]1 → CN1C(C)(N)S[CH-:2]C[NH2+:1]1 (hydrogen shift): broken C2–H3; formed N1–H3; barrier 70 ± 1 kcal/mol; ΔE = 64 ± 1 kcal/mol

CN1NCCS[C:1]1([CH3:2])[NH2:3] → CN1NCCS[C:1]1=[CH2:2].[NH3:3] (loss of ammonia): broken C1–N3, C2–H4; formed N3–H4; barrier 70 ± 1 kcal/mol; ΔE = 17 ± 1 kcal/mol

CN1C(C)(N)S[CH2:3][CH2:2][NH:1]1 → CN(C(C)(N)S[CH3:3])[N:1]=[CH2:2] (rearrangement): broken N1–H4, C2–C3; formed C3–H4; barrier 117 ± 1 kcal/mol; ΔE = 12 ± 1 kcal/mol


CC(O)(C[BH2:1])[C:2](C)=[CH2:3] → C[C@@]1(O)C[BH:1][CH2:3][C@@H:2]1C (rearrangement): broken B1–H4; formed B1–C3, C2–H4; barrier 12 ± 1 kcal/mol; ΔE = -26 ± 1 kcal/mol

CC(C(C)(O)[CH2:2][BH2:1])=[CH2:3] → C/C(C(C)(O)[CH3:2])=[CH:3]/[BH2:1] (rearrangement): broken B1–C2, C3–H4; formed B1–C3, C2–H4; barrier 43 ± 1 kcal/mol; ΔE = 2 ± 1 kcal/mol

B[CH2:1][C:2](C)(C(=C)C)[OH:3] → B/[CH:1]=[C:2](\C)C(=C)C.[OH2:3] (loss of water): broken C1–H4, C2–O3; formed O3–H4; barrier 51 ± 1 kcal/mol; ΔE = 6 ± 1 kcal/mol